Computed reactant, transition state and product (gas phase, no zero-point energy; ±3 kJ/mol)

O=C1CC(O)ON1 → O=CCC(=O)[NH2+][O-]

Reactant (Å):
O 2.041 -0.167 1.374
C 1.066 -0.232 0.670
C -0.357 0.204 0.957
C -1.035 0.058 -0.398
O -1.058 1.226 -1.150
O -0.282 -0.976 -1.034
N 1.061 -0.681 -0.643
H -0.778 -0.489 1.684
H -0.400 1.212 1.358
H -2.056 -0.305 -0.360
H -0.155 1.544 -1.253
H 1.660 -1.455 -0.888

Transition state (Å), 165 kJ/mol above it:
O 1.983 -0.076 1.270
C 0.962 -0.079 0.668
C -0.475 0.188 1.042
C -1.166 0.208 -0.337
O -0.820 1.200 -1.082
O -0.316 -1.107 -0.888
N 0.893 -0.400 -0.796
H -0.826 -0.615 1.690
H -0.546 1.143 1.558
H -2.189 -0.169 -0.379
H 0.535 0.565 -1.246
H 1.671 -0.920 -1.180

Product (Å), at 139 kJ/mol:
O 1.908 -0.085 1.219
C 0.909 -0.065 0.574
C -0.496 0.232 1.020
C -1.368 0.520 -0.183
O -1.053 1.397 -0.961
O -0.113 -1.395 -0.978
N 0.923 -0.505 -0.853
H -0.860 -0.622 1.588
H -0.456 1.105 1.673
H -2.309 -0.029 -0.278
H 0.785 0.314 -1.463
H 1.834 -0.927 -1.041

Changing bonds at start, saddle and product (Å; atoms numbered as listed): C4-O6 1.43, 1.66, 2.42; O5-H11 0.96, 1.51, 2.19; N7-H11 2.61, 1.12, 1.03


CO[C@@H](C(C)C)[C@@H](C)N → CC(C)=CC(C)N.CO (loss of methanol)

Reactant (Å):
C 1.455 -2.263 -0.655
O 0.234 -1.572 -0.768
C 0.251 -0.281 -0.152
C -0.632 0.604 -1.032
C -0.909 1.982 -0.446
C 0.009 0.742 -2.409
C -0.152 -0.459 1.316
C 0.283 0.664 2.244
N -1.600 -0.652 1.409
H 1.763 -2.389 0.387
H 2.251 -1.738 -1.191
H 1.312 -3.244 -1.098
H 1.278 0.111 -0.180
H -1.584 0.082 -1.139
H -1.544 1.919 0.434
H 0.018 2.493 -0.178
H -1.418 2.596 -1.189
H 0.954 1.286 -2.335
H -0.643 1.303 -3.078
H 0.207 -0.231 -2.855
H 0.393 -1.355 1.641
H 0.098 0.376 3.280
H -0.256 1.587 2.053
H 1.352 0.853 2.141
H -1.865 -1.451 0.845
H -1.855 -0.874 2.363

Transition state (Å), 290 kJ/mol above it:
C 0.166 -2.661 -1.376
O -0.548 -1.700 -0.646
C 0.476 -0.107 0.067
C -0.155 0.760 -0.855
C -1.230 1.743 -0.446
C 0.671 1.210 -2.046
C 0.181 -0.311 1.529
C 0.723 0.888 2.302
N -1.246 -0.458 1.776
H 0.668 -3.363 -0.703
H 0.931 -2.201 -2.019
H -0.507 -3.237 -2.014
H 1.441 -0.503 -0.237
H -0.654 -0.435 -1.130
H -1.830 1.367 0.377
H -0.783 2.696 -0.146
H -1.882 1.951 -1.295
H 1.183 2.151 -1.833
H 0.034 1.378 -2.914
H 1.423 0.471 -2.322
H 0.746 -1.200 1.833
H 0.587 0.727 3.371
H 0.188 1.793 2.019
H 1.787 1.031 2.116
H -1.574 -1.256 1.244
H -1.399 -0.647 2.757

Product (Å), at 41 kJ/mol:
C -0.468 -2.711 -1.841
O -1.338 -1.753 -1.265
C 0.771 0.108 0.204
C 0.290 1.070 -0.599
C -0.876 1.961 -0.285
C 0.930 1.327 -1.934
C 0.296 -0.306 1.581
C 0.728 0.702 2.639
N -1.160 -0.457 1.636
H 0.372 -2.945 -1.183
H -0.078 -2.377 -2.804
H -1.046 -3.618 -1.996
H 1.643 -0.431 -0.153
H -0.820 -0.960 -1.094
H -1.332 1.723 0.669
H -0.549 3.003 -0.293
H -1.638 1.866 -1.062
H 1.283 2.358 -1.996
H 0.203 1.195 -2.739
H 1.772 0.661 -2.115
H 0.806 -1.252 1.802
H 0.433 0.364 3.634
H 0.262 1.668 2.449
H 1.810 0.830 2.629
H -1.467 -1.157 0.970
H -1.429 -0.783 2.557

Changing bonds at start, saddle and product (Å; atoms numbered as listed): O2-C3 1.43, 2.03, 3.17; C4-H14 1.09, 1.32, 2.37; O2-H14 2.49, 1.36, 0.96


N=C1C(Cl)CNN1CS → NC1=[N+](C[S-])NCC1Cl ([1,5] hydrogen shift)

Reactant (Å):
N 0.333 -0.092 -2.002
C -0.066 -0.349 -0.820
C 0.063 -1.612 0.007
Cl -1.423 -2.600 -0.139
C 0.192 -1.009 1.397
N -0.673 0.175 1.362
N -0.644 0.603 -0.002
C -0.327 1.989 -0.220
S 1.411 2.430 0.119
H 0.712 -0.927 -2.436
H 0.895 -2.231 -0.308
H 1.221 -0.679 1.541
H -0.102 -1.681 2.199
H -1.627 -0.129 1.532
H -0.555 2.229 -1.253
H -0.933 2.592 0.447
H 1.880 1.911 -1.022

Transition state (Å), 66 kJ/mol above it:
N 0.795 0.122 -1.790
C 0.266 -0.222 -0.648
C 0.145 -1.587 -0.024
Cl -1.293 -2.406 -0.706
C -0.057 -1.208 1.436
N -0.724 0.098 1.404
N -0.249 0.666 0.190
C -0.261 2.121 -0.016
S 1.272 2.714 -0.770
H 1.284 -0.609 -2.284
H 1.002 -2.224 -0.215
H 0.921 -1.077 1.901
H -0.643 -1.928 1.997
H -1.725 -0.053 1.281
H -1.126 2.352 -0.640
H -0.402 2.556 0.968
H 1.153 1.303 -1.683

Product (Å), at 61 kJ/mol:
N 0.816 0.096 -1.789
C 0.294 -0.205 -0.618
C 0.153 -1.577 -0.023
Cl -1.277 -2.373 -0.748
C -0.068 -1.216 1.439
N -0.688 0.111 1.420
N -0.202 0.683 0.209
C -0.260 2.153 0.003
S 1.223 2.816 -0.767
H 1.326 -0.623 -2.274
H 1.010 -2.216 -0.205
H 0.903 -1.129 1.927
H -0.691 -1.928 1.972
H -1.695 0.013 1.307
H -1.156 2.332 -0.599
H -0.419 2.555 1.001
H 1.089 1.127 -1.854

Changing bonds at start, saddle and product (Å; atoms numbered as listed): S9-H17 1.34, 1.68, 2.01; N1-H17 2.71, 1.24, 1.07